Calculated barriers (gas phase, no zero-point energy; relative to separate molecules; closed-shell steps only; machine-learned potential)

reaction, barrier (kJ/mol)
CC1=CBCN1 -> CC1CBC=N1 | 294 ± 2
CC1=CBCN1 -> CB=CC(C)=N | 325 ± 2
CC1=CBCN1 -> B/C=C(/C)N=C | 343 ± 2
CC(C=O)CP.CCNP -> CCNPOCC(C)CP | 142 ± 3
CC(C=O)CP.CCNP -> CCNP[C@H](O)[C@H](C)CP | 173 ± 3
CC(=S)C(=C=C(C)C)CN -> CC(C)=C=C1[C@@H](C)S[C@H]1N | 250 ± 3
CC(=S)C(=C=C(C)C)CN -> C=C(C)/C=C(/CN)C(C)=S | 285 ± 3
CC(=S)C(=C=C(C)C)CN -> CC(C)=C=C1CNSC1C | 291 ± 3
CC(=S)C(=C=C(C)C)CN -> C=N.CC(=S)C=C=C(C)C | 356 ± 9
CC(=S)C(=C=C(C)C)CN -> C=C1SC(=C(C)C)C1CN | 360 ± 3
CON1CCC(NO)CC1 -> CON1CCC(=N)CC1.O | 260 ± 3
CON1CCC(NO)CC1 -> C=CC(CCNOC)NO | 337 ± 3
CON1CCC(NO)CC1 -> CON1CCNC(O)CC1 | 399 ± 3
C=CC(O)(P)OC -> C=CC(=O)P.CO | 181 ± 2
C=CC(O)(P)OC -> C=CC(=O)OC.P | 182 ± 2
C=CC(O)(P)OC -> C/C=C(\O)P.C=O | 200 ± 2
C=CC(O)(P)OC -> C=CC(O)=P.CO | 210 ± 2
C=CC(O)(P)OC -> C=C=C(P)OC.O | 307 ± 2
CC/C(O)=[O+]\C -> CCC(=O)[OH+]C | 199 ± 1
CC/C(O)=[O+]\C -> CCC#[O+].CO | 200 ± 1